Isomers by computed energy, kcal/mol (gas phase, electronic energies; best shapes found; from a machine-learned potential, ±0.6 kcal/mol)

isomer,energy
CC/C(C(=O)O)=C(/C)Cl,0.0
CC/C(C(=O)O)=C(\C)Cl,3.5
C=C(Cl)C(CC)=C(O)O,23.4

isomer,energy
C/N=C/CC#C/N=C\N,0.0
C/N=C/C=C=C=NCN,14.2
C=NC1C=C1/C=N/CN,31.6

isomer,energy
Clc1cc[nH]n1,0.0
ClC1=NN=CC1,21.3
ClC1=CCN=N1,27.1

isomer,energy
C=C1NOC(=O)C1F,0.0
C/C(=N/O)C(F)=C=O,15.5
C=C1NOC(O)=C1F,19.5
O=C1CC(NO)=C1F,19.7
C=C(NO)C(F)=C=O,34.5
CC1=C(F)C(=O)[NH+]1[O-],43.7
C=C1C(F)C(=O)[NH+]1[O-],53.2